Calculated reaction energies (gas phase, no zero-point energy; products apart; from a machine-learned potential, ±0.6 kcal/mol)

Reactions of COC1=NCCCO1
1. C=C.C=NC(=O)OC; energy change 25.6 kcal/mol  (retro-[4+2] cycloaddition)
2. CN1CCCOC1=O; energy change -19.0 kcal/mol  ([1,3] shift of a group)
3. C1CNC2(CO2)OC1; energy change 21.2 kcal/mol
4. C=CCNC(=O)OC; energy change -8.2 kcal/mol
5. CO/C=N/CCC=O; energy change 10.8 kcal/mol
6. C=COC(N=C)OC; energy change 36.2 kcal/mol